Calculated reactions, lowest barriers found (gas phase, no zero-point energy; relative to separate molecules; products apart, ions in contact; closed-shell steps only; from a machine-learned potential)

product, barrier, reaction energy (kcal/mol)

**C/C(=C\C(S)CCl)NCO**
C=O.CC(=N)CC(S)CCl	34 ± 1	14 ± 1
C=N/C(C)=C/C(S)CCl.O	63 ± 1	15 ± 1

---

**C=CCN(C)OC(F)CF**
C=CC.C=NOC(F)CF	50 ± 1	10 ± 1
C=C/C=N/C.OC(F)CF	54 ± 1	-24 ± 1
C=C/C=N\C.OC(F)CF	56 ± 1	-21 ± 1
C=CCN=C.OC(F)CF	57 ± 1	-17 ± 1
C=CCN(C)O/C=C/F.F	63 ± 1	22 ± 1
CN1C[C@@H](F)CC[C@H](F)O1	89 ± 1	-26 ± 1

---

**C=C1CC(O)=CCO1**
C=CC1(O)CC(=O)C1	40 ± 1	5 ± 1
C=C(C)OCC=C=O	57 ± 1	10 ± 1
C[C@@]12C[C@]1(O)C=CO2	71 ± 1	10 ± 1
C=C=C/C(O)=C\CO	78 ± 1	24 ± 1

---

**CC/C(F)=C(/F)SC**
C.C/C=C(/F)C(F)=S	66 ± 2	11 ± 1
CC=C=C(F)SC.F	77 ± 1	26 ± 1

---

**N#Cc1ccc(N2CCCO2)cc1**
N#CC1=CC/C(=N/CCC=O)C=C1	65 ± 2	-5 ± 1

---

**C=C(P)C1=CC1.CC/C=C(/O)S**
C=C(P)[C@@H]1C[C@H]1[C@H](CC)C(=O)S	14 ± 1	-63 ± 1
CC[C@@H](C[C@H](P)C1=CC1)C(=O)S	20 ± 1	-38 ± 1
CC[C@@H](C[C@@H](P)C1=CC1)C(=O)S	21 ± 1	-38 ± 1
CCC(CC(P)=C1CC1)C(=O)S	31 ± 1	-55 ± 1

---

**C[C@@H](Br)[C@@H]1N[C@@]1(C)F**
Br.C/C=C/N=C(\C)F	42 ± 1	4 ± 1
CC1=N[C@H]1[C@@H](C)Br.F	56 ± 1	18 ± 1
C=C1N[C@H]1[C@@H](C)Br.F	64 ± 1	27 ± 1
CC(=N)[C@H](F)[C@@H](C)Br	64 ± 1	-12 ± 1
CC1=C(C(C)Br)N1.F	70 ± 1	51 ± 1
C/C(Br)=C\C(C)(N)F	70 ± 1	-14 ± 1
C[C@@]1(F)N[C@H]1CCBr	72 ± 1	3 ± 1

---

**C=C=C=C(Br)/C(=C/O)CBr**
Br.C=C=C=C(Br)C(=C)C=O	25 ± 1	15 ± 1
OC1CC#CC(Br)=C1CBr	47 ± 1	19 ± 1
C=CC1=C(Br)C1(C=O)CBr	63 ± 1	2 ± 1

---

**C[C@@](N)(Br)[C@@H]1CS1**
CC(=[NH2+])C1CS1.[Br-]	14 ± 1	6 ± 1
C=C(S)C(C)(N)Br	59 ± 2	2 ± 1
Br.C=C(N)C1CS1	72 ± 1	19 ± 1

---

**N#C[C@@]1(F)C[C@H]1N**
C=C(C#N)C(N)F	35 ± 1	-19 ± 1
N=C=C(F)CC=N	45 ± 1	18 ± 1
N#CC(F)CC=N	53 ± 2	-12 ± 1
N#C[C@@]1(F)[CH-][C@H]1[NH3+]	66 ± 1	59 ± 1
F.N#CC1=CC1N	80 ± 1	30 ± 1
F.N#CC1=C(N)C1	84 ± 1	22 ± 1
N=C1N[C@@H]2C[C@]12F	98 ± 1	20 ± 1

---

**C[C@@H]1NS[C@@H](S)O1**
CC(NS)OC=S	37 ± 1	6 ± 1
CC(O)NSC=S	40 ± 1	1 ± 1
CC(N)OC(=S)S	74 ± 1	-13 ± 1
C=COC(S)SN	78 ± 1	21 ± 1

---

**CN/N=C(\N)C(C)N**
CNN[C@@]1(N)N[C@H]1C	55 ± 1	28 ± 1
CN[N-]/C([NH3+])=C(/C)N	84 ± 1	58 ± 1
CC(N)/C(N)=N/CN	101 ± 2	-19 ± 1